Partners for O=CCC(=O)Cl: lowest computed barriers found (gas phase, no zero-point energy; relative to separate molecules; products apart, ions in contact; ±0.7 kcal/mol)

| partner | products | barrier (kcal/mol) | reaction energy (kcal/mol) |
|---|---|---|---|
| methylborane | CBOC(Cl)CC=O | 5.9 | -50.3 |
| N,N-dimethylvinylamine | CC(O/C=C/C(=O)Cl)N(C)C | 13.7 | -16.4 |
| 1,3-butadiene | O=C(Cl)CC1CC=CCO1 | 22.9 | -28.5 |
| hydrogen fluoride | Cl.O=CCC(=O)F | 27.2 | -3.4 |
| pyrrole | C1=CC[NH+]=C1.O=C(Cl)/C=C\[O-] | 34.1 | 33.2 |